Calculated reactions, lowest barriers found (gas phase, no zero-point energy; products apart; closed-shell steps only; from a machine-learned potential)

# C=Cc1cccnc1CC#N
- C=CC1=CC=CN/C1=C/C#N: reaction energy 64 ± 3 kJ/mol   barrier 243 ± 3 kJ/mol
- N#C/C=C1/N=CC=CC12CC2: reaction energy 128 ± 3 kJ/mol   barrier 263 ± 3 kJ/mol
- C=CC1=CCC=N/C1=C\C#N: reaction energy 105 ± 3 kJ/mol   barrier 360 ± 3 kJ/mol
- N#CCC1=NC2C=CC1=CC2: reaction energy 327 ± 3 kJ/mol   barrier 385 ± 3 kJ/mol
# CS(=O)c1ccccn1
- [CH2-][S+](O)c1ccccn1: reaction energy 123 ± 3 kJ/mol   barrier 217 ± 3 kJ/mol
# CN(C)c1cccnc1Cl
- C=NC.Clc1ccccn1: reaction energy 66 ± 3 kJ/mol   barrier 413 ± 9 kJ/mol